Easiest reactions found, calculated (gas phase, no zero-point energy; relative to separate molecules; ±0.02 eV)

Start: B.SCc1cccs1

| product | reaction energy (eV) | barrier (eV) |
|---|---|---|
| BC1(CS)CC=CS1 | -0.53 | 0.09 |
| SCC12[BH2-][S+]1CC=C2 | -1.12 | 1.39 |
| [BH3-][S+]1CC=CC12CS2 | -0.32 | 2.59 |